Isomers, calculated energies in kJ/mol (gas phase, electronic energies; best shapes found; from a machine-learned potential, ±2 kJ/mol)

C[C@@H]1[N-][NH+]=N[C@@]1(N)Cl  0
CC1C(N)=NNN1Cl  46
CC1C(=N)NNN1Cl  100